Computed reactions, easiest found (electronic energies, gas phase; relative to separate molecules; products apart, ions in contact; closed-shell steps only)

reaction, reaction energy, barrier (kJ/mol)
CC1=C(F)CC=C1>>CC1=CCC=C1F  -6 ± 2  134 ± 2
CC1=C(F)CC=C1>>CC1=CC=CC1F  16 ± 2  151 ± 2
CCC(C)(Br)C(C)(C)N>>CCC(C)(C)C(C)(N)Br  -11 ± 3  199 ± 3
CCC(C)(Br)C(C)(C)N>>C=C(C)C(C)(Br)CC.N  60 ± 3  316 ± 3
CCC(C)(Br)C(C)(C)N>>C=C(C)N.CCC(C)Br  74 ± 3  347 ± 3
CCC(C)(Br)C(C)(C)N>>CC(C)=N.CCC(C)Br  58 ± 3  395 ± 3
BC1=C(S)NC1.CC(P)ON>>BC1=C([S-])[NH2+]C1.CC(P)ON  25 ± 3  121 ± 3
BC1=C(S)NC1.CC(P)ON>>B[C@H]1CN[C@]1(S)[C@](C)(P)ON  -50 ± 3  302 ± 3
C[C@H]1CO[C@@](C)(N)C1=N>>CC(=N)C(=N)C(C)CO  18 ± 3  220 ± 3
C[C@H]1CO[C@@](C)(N)C1=N>>C[C@H]1CO[C@@]2(C)N[C@@]12N  58 ± 3  234 ± 3
C[C@H]1CO[C@@](C)(N)C1=N>>CC(=N)OCC(C)[C]N  162 ± 3  268 ± 3
C[C@H]1CO[C@@](C)(N)C1=N>>CC(=[NH2+])/C([NH-])=C(/C)CO  164 ± 3  290 ± 3
C[C@H]1CO[C@@](C)(N)C1=N>>CCCOC(C)(N)C#N  12 ± 3  395 ± 3
C[C@H]1CO[C@@](C)(N)C1=N>>C[C@@H](N)OC[C@H](C)C#N  3 ± 3  399 ± 3
N=C(P)CPCl.S=C1CSC1S>>N=C(CPCl)PC(S)CSC=S  -109 ± 4  222 ± 4
OP1CC1(Br)N1CO1>>O=PC/C(Br)=N\CO  -225 ± 2  56 ± 2
OP1CC1(Br)N1CO1>>C=O.N=C(Br)CP=O  -140 ± 2  78 ± 2
OP1CC1(Br)N1CO1>>OP1CC(Br)=NCO1  -359 ± 2  103 ± 9
CC/C(C=O)=C/C(C)(C)N>>CC/C(=C/O)[C@H]1C[C@@]1(C)N  45 ± 3  253 ± 3
CC/C(C=O)=C/C(C)(C)N>>CC/C(=[C-]/C(C)(C)[NH3+])C=O  271 ± 3  274 ± 3
CC/C(C=O)=C/C(C)(C)N>>CCC(=C=O)C=C(C)C.N  56 ± 3  276 ± 3
CC/C(C=O)=C/C(C)(C)N>>C=C(C)/C=C(\C=O)CC.N  54 ± 3  308 ± 3
C[S+]1[BH2-]C1(F)C(N)F>>C[S+]1[BH2-]C1(F)C=N.F  60 ± 2  195 ± 2
CC[C@H](N)C[C@](N)(Cl)[C@H](C)O>>CC[C@H](N)/C=C(\N)[C@H](C)O.Cl  82 ± 3  72 ± 3
CC[C@H](N)C[C@](N)(Cl)[C@H](C)O>>CC[C@H](N)CC(=[NH2+])[C@H](C)O.[Cl-]  29 ± 3  79 ± 3
CC[C@H](N)C[C@](N)(Cl)[C@H](C)O>>CCC(N)C/C([NH3+])=C(/C)O.[Cl-]  36 ± 3  321 ± 3
CC[C@H](N)C[C@](N)(Cl)[C@H](C)O>>C.CC[C@H](N)C[C@](N)(Cl)C=O  64 ± 3  405 ± 3
CC[C@H](N)C[C@](N)(Cl)[C@H](C)O>>CC.C[C@H](O)[C@@](N)(Cl)CC=N  71 ± 3  460 ± 3
CC1=C2SC12C.CO/C=C\N=S>>C=C1C2=[S+]C12C.CO/C=C\[N-]S  103 ± 9  144 ± 10
CC1=C2SC12C.CO/C=C\N=S>>COC/C=N\SCC1=C2SC12C  -119 ± 9  212 ± 9
C[C@H]1[C@@H]2CS[C@H]1CN2>>C[C@@H]1C=CN[C@H]1CS  37 ± 2  280 ± 9
C[C@H]1[C@@H]2CS[C@H]1CN2>>CSC1CNC=C1C  39 ± 2  350 ± 9
C[C@H]1[C@@H]2CS[C@H]1CN2>>C=NC1C[SH+][CH-]C1C  289 ± 2  385 ± 3
C[C@H]1[C@@H]2CS[C@H]1CN2>>CS[C@H]1CN=C[C@@H]1C  29 ± 2  414 ± 2
C[C@H]1[C@@H]2CS[C@H]1CN2>>CCC1CN=CCS1  31 ± 2  443 ± 2
C#CSNC.C=C(Cl)C(=O)F>>C#CSN(C)C(=O)C(=C)Cl.F  -26 ± 3  115 ± 3
C#CSNC.C=C(Cl)C(=O)F>>C#CSN(C)C(O)(F)C(=C)Cl  -12 ± 3  140 ± 3